Isomers, calculated energies in kJ/mol (gas phase, no zero-point energy; best shapes found; ±3 kJ/mol)

isomer,energy
CC(O)(O)C(N)=O,0
CC(=O)C(N)(O)O,57
CC(O)(O)C(=N)O,63
C[C@@]1(O)O[C@@]1(N)O,132

isomer,energy
C[SiH2]C(C)(NO)C(N)=O,0
C[SiH2]C(C)(NO)C(=N)O,52
C[SiH2][C@@]1(C)NO[C@@]1(N)O,106

isomer,energy
C[C@@H]1C=C[C@H](NS)C1,0
C/C=C/C=C(\C)NS,31
C/C=C/C/C(C)=[NH+]\[S-],32

isomer,energy
CC(N)(C(=O)O)/C(Cl)=N\O,0
N/C(CC(=O)O)=C(/Cl)NO,11
N/C(CC(=O)O)=C(\Cl)NO,17
N/C(CC(O)O)=C(/Cl)N=O,93
CC(O)(O)/C(N)=C(\Cl)N=O,97
NC1(/C(Cl)=N\O)CC1(O)O,137